Computed reactions, easiest found (gas phase, electronic energies; products apart; closed-shell steps only; machine-learned potential)

product, barrier, reaction energy (kcal/mol)

**c1cc([C@@H]2CC[C@@H]([C@@H]3CO3)C2)ccn1**
CC(=O)[C@@H]1CC[C@@H](c2ccncc2)C1	61.4 ± 2.3	-29.1 ± 1.0

---

**C=C[C@@H]1CC[C@H]([N+](=O)[O-])C1**
C1C[C@H]2C[C@@H]1[C@@H]1CON2O1	40.2 ± 0.7	+5.1 ± 0.7
C1C[C@H]2C[C@@H]1[C@H]1CON2O1	44.9 ± 0.7	+12.1 ± 0.7
C=C[C@@H]1CC[C@H](ON=O)C1	62.9 ± 0.7	+3.1 ± 0.7

---

**CC(=O)C1CCCC1**
C=CCC/C=C(/C)O	67.9 ± 0.3	+26.6 ± 0.3
C=C(O)C1CCCC1	68.4 ± 0.3	+11.6 ± 0.3
CC(O)=C1CCCC1	71.2 ± 0.3	+8.8 ± 0.3
C1=CCCC1.CC=O	82.0 ± 0.3	+28.4 ± 0.3
C.O=C=C1CCCC1	88.7 ± 0.3	+26.8 ± 0.3
C1CCCC1.C=C=O	92.0 ± 0.3	+29.9 ± 0.3
C.C1=CCCC1.[C-]#[O+]	92.5 ± 0.4	+26.0 ± 0.3
C[C@@]1(O)[C@@H]2CC[C@H]1C2	95.0 ± 0.3	+22.1 ± 0.3

---

**CS[C@@H]1CC[C@H](C#N)C1**
C=CC(CC=C=N)SC	91.9 ± 0.7	+42.2 ± 0.6
CS[C@H]1C[C@H]2[C]N[C@@H]1C2	95.5 ± 0.7	+44.5 ± 0.6
CS[C@@H]1CC[C@@H]2C(=N)[C@@H]21	110.7 ± 0.6	+35.7 ± 0.6
CS[C@@H]1C[C@@H]2C(=N)[C@@H]2C1	113.0 ± 0.6	+38.5 ± 0.6

---

**COC(=O)[C@@H]1CC[C@@H](N)C1**
CO/C(O)=C1/CCC(N)C1	78.6 ± 0.7	+28.3 ± 0.7
C=O.N[C@@H]1CC[C@@H](C=O)C1	79.5 ± 0.7	+36.0 ± 0.7
C=CC(N)C/C=C(\O)OC	81.8 ± 0.7	+42.8 ± 0.7
C.NC1C=CCC1.O=C=O	91.8 ± 0.7	+5.3 ± 0.7
CCC(CC=N)C(=O)OC	100.2 ± 0.7	+10.4 ± 0.7
COC(=O)C(C)CCC=N	100.8 ± 0.7	+11.5 ± 0.7

---

**N[C@@H]1CC[C@@H](c2ccccc2)C1**
CC(CCC=N)c1ccccc1	97.1 ± 0.8	+9.8 ± 0.8
CCC(CC=N)c1ccccc1	99.4 ± 0.8	+11.0 ± 0.8